Loss of acetylene, calculated (gas phase, no zero-point energy; products apart; closed-shell steps only; from a machine-learned potential, ±0.6 kcal/mol)

(reaction energy, barrier; kcal/mol)
- C#CP(O)C(=C)C(Br)=C=S → C#C.C=C(P=O)C(Br)=C=S: 21.6, 64.6
- C=CC/C(=C/CCl)C(N)=S → C#C.C=C(CCCl)C(N)=S: 37.9, 70.3
- C=CC(C)(C#CC)CCC → C#C.CC=C=C(C)CCC: 38.0, 71.8
- C=CC(N)C(=C)O → C#C.C/C(O)=C\N: 40.8, 74.9